Computed barriers for different R in [R]CC=C=O with hydroxylamine (addition) (gas phase, no zero-point energy; relative to separate molecules; closed-shell steps only; lowest routes found; ±0.7 kcal/mol)

R = methoxycarbonyl: COC(=O)CC=C=O.NO → COC(=O)CCC(=O)ON

| R | barrier (kcal/mol) | reaction energy (kcal/mol) |
|---|---|---|
| trifluoromethyl | 37.4 | -40.7 |
| 4-methoxyphenyl | 37.6 | -40.4 |
| methylthio | 37.9 | -39.0 |
| ethyl | 38.0 | -40.4 |
| methyl | 38.0 | -40.5 |
| carboxymethyl | 38.7 | -39.8 |
| cyano | 40.7 | -42.0 |
| 2-furyl | 40.7 | -41.0 |
| methoxycarbonyl | 41.7 | -41.8 |
| 4-chlorophenyl | 41.9 | -40.5 |
| formyl | 42.7 | -41.0 |